Lowest calculated barriers found (electronic energies, gas phase; reactants and products apart; closed-shell steps only; from a machine-learned potential, ±3 kJ/mol)

# C=C=NC(=C)OCSC
- C=C1CC(OCSC)=N1: energy change -51 kJ/mol; activation energy 126 kJ/mol
- C=C=NC=C.CSC=O: energy change -3 kJ/mol; activation energy 190 kJ/mol
- CSCOC1=N[C]CC1: energy change +90 kJ/mol; activation energy 204 kJ/mol
- C#C/N=C(\C)OCSC: energy change -20 kJ/mol; activation energy 204 kJ/mol
- C#COCSC.CC#N: energy change +67 kJ/mol; activation energy 237 kJ/mol
- C#CN=C=C.CSCO: energy change +157 kJ/mol; activation energy 262 kJ/mol
- CSCOC1=NC=CC1: energy change -149 kJ/mol; activation energy 313 kJ/mol

# C=C1N=CNCS1
- C=C=NC=N.C=S: energy change +220 kJ/mol; activation energy 249 kJ/mol
- C=N/C=N\C(=C)S: energy change +109 kJ/mol; activation energy 252 kJ/mol
- C#C/N=C\NCS: energy change +151 kJ/mol; activation energy 263 kJ/mol

# CC1=C(C=N)C1
- C=C1C/C1=C/N: energy change +2 kJ/mol; activation energy 214 kJ/mol
- CC(C)=C=C=N: energy change -48 kJ/mol; activation energy 260 kJ/mol
- CC1=CC/1=C/N: energy change +54 kJ/mol; activation energy 418 kJ/mol

# CC1(C)ONS1.N#CCCS
- CC1(C)ON(C(=N)CCS)S1: energy change -46 kJ/mol; activation energy 189 kJ/mol

# C=CC=C.O=S=O
- O=S1CC=CCO1: energy change -14 kJ/mol; activation energy 80 kJ/mol
- C=C=CCS(=O)O: energy change +72 kJ/mol; activation energy 172 kJ/mol
- C=CC1COS1=O: energy change +54 kJ/mol; activation energy 192 kJ/mol
- O=S1CC2CC2O1: energy change +20 kJ/mol; activation energy 233 kJ/mol
- C=C=CCO[SH]=O: energy change +153 kJ/mol; activation energy 237 kJ/mol
- C=C/C=C\S(=O)O: energy change +35 kJ/mol; activation energy 259 kJ/mol

# CN1OCC[C@H]2CN[C@]21F
- CN1OCCC2CN=C21.F: energy change +79 kJ/mol; activation energy 161 kJ/mol
- CNOCCC1CN=C1F: energy change +76 kJ/mol; activation energy 242 kJ/mol
- C=N[C@]1(F)NC[C@@H]1CCO: energy change -89 kJ/mol; activation energy 258 kJ/mol
- C=CCCON(C)C(=N)F: energy change +23 kJ/mol; activation energy 321 kJ/mol
- C=NC1(F)CCCON1C: energy change -20 kJ/mol; activation energy 330 kJ/mol

# CN(N)C#CN=C=O
- C#CN=C=O.CN=N: energy change +43 kJ/mol; activation energy 323 kJ/mol
- C=[N+](N)C#C/N=C/[O-]: energy change +126 kJ/mol; activation energy 324 kJ/mol
- C[N+](=N)C#C/N=C/[O-]: energy change +86 kJ/mol; activation energy 335 kJ/mol

# C/N=N/C(N)C(C)(C)Cl
- CC(C)(Cl)C=N.CN=N: energy change +93 kJ/mol; activation energy 234 kJ/mol
- C=C(C)C(N)/N=N/C.Cl: energy change +90 kJ/mol; activation energy 235 kJ/mol
- CN/N=C(/N)C(C)(C)Cl: energy change -1 kJ/mol; activation energy 270 kJ/mol
- C=NNC(N)C(C)(C)Cl: energy change +4 kJ/mol; activation energy 281 kJ/mol
- C=N/N=C/C(C)(C)Cl.N: energy change +51 kJ/mol; activation energy 309 kJ/mol